Calculated reactions (gas phase, no zero-point energy; from a machine-learned potential, ±0.6 kcal/mol)

reaction, barrier (kcal/mol)
C#CC(=C)OC(C)N>>C#CC(C)=O.CC=N  34.2
C#CC(=C)OC(C)N>>C#CC(=C)O.CC=N  42.8
C#CC(=C)OC(C)N>>C=C=C=C.CC(N)=O  47.1